Calculated reactions, lowest barriers found (gas phase, electronic energies; products apart; ±0.6 kcal/mol)

# CNC(C)(O)C(C)=S
* CC(=O)C(C)=S.CN, Ea = 38 kcal/mol, energy change +11 kcal/mol  (loss of methylamine)
* C/N=C(/C)C(C)=S.O, Ea = 52 kcal/mol, energy change +12 kcal/mol  (loss of water)
* C=C(S)C(C)(O)NC, Ea = 61 kcal/mol, energy change +4 kcal/mol  ([1,3] hydrogen shift)